Calculated barriers for different R in [R]C=CC#N with hydrogen bromide (addition) (gas phase, electronic energies; relative to separate molecules; lowest routes found; from a machine-learned potential, ±0.03 eV)

R = fluoro: Br.N#C/C=C\F → N#CCC(F)Br

R,barrier relative to R = H / eV,reaction energy / eV
cyano,0.17,-0.66
acetamido,-0.86,-0.59
trifluoromethyl,0.18,-0.91
2-furyl,-0.58,-0.62
H,0.00,-0.87
dimethylamino,-1.60,-0.78
hydroxymethyl,-0.23,-0.94
nitro,0.26,-0.86
fluoromethyl,-0.04,-0.90
4-methoxyphenyl,-0.62,-0.67
fluoro,-0.10,-0.82
(R = H: 1.85 eV)